Computed activation energies (gas phase, no zero-point energy; machine-learned potential)

reaction, barrier (kcal/mol)
C=N[C@]1(O)O[C@]1(CC)OC>>C=NC(=O)C(O)(CC)OC,26.8 ± 0.7
C#CC1NN1C>>C#C[CH-]/[NH+]=N/C,39.1 ± 0.4
C#CC1NN1C>>C=C=CNN=C,44.4 ± 0.4
C#CC1NN1C>>C#CC(N)N=C,57.0 ± 2.0
C#CC1NN1C>>C=C1C2N(C)N12,92.1 ± 0.4
C#C[C@H]1C[C@H](N)OC(=S)S1>>C#CC(CC=N)SC(=O)S,26.5 ± 0.7
C#C[C@H]1C[C@H](N)OC(=S)S1>>C#CC(CC=N)SC(O)=S,28.8 ± 0.7
C#C[C@H]1C[C@H](N)OC(=S)S1>>C#C[C@H]1C[C@H](N)S1.O=C=S,30.5 ± 0.7
C#C[C@H]1C[C@H](N)OC(=S)S1>>C#CC(/C=C/N)SC(=O)S,41.3 ± 0.7
C#C[C@H]1C[C@H](N)OC(=S)S1>>C#CC(CC(N)=O)SC=S,58.8 ± 0.7
C#C[C@H]1C[C@H](N)OC(=S)S1>>C#C[C@H](S)C[C@@H]1NC(=S)O1,59.5 ± 0.7
C#C[C@H]1C[C@H](N)OC(=S)S1>>NC1CC=C=CSC(=S)O1,64.6 ± 0.7